Calculated relative energies of isomers, kcal/mol (electronic energies, gas phase; best shapes found; machine-learned potential, ±0.6 kcal/mol)

isomer,energy
CC(Cl)c1cnns1,0
C[C@H]1[C@H]2N=NS[C@@]12Cl,29
C=CC1(Cl)C=NNS1,30
C/C=C(Cl)\C=N/N=S,51

---

isomer,energy
C/C=C1\CCOC1C(C)=O,0
C=C1[C@H](C(C)=O)OC[C@@H]1C,1
C=CC(=C)C(OC)C(C)=O,20
C=C1CCOC(=C)C1OC,24
C=C[C@]1(C)CC(=O)[C@@H]1OC,27
C=C=CCO/C(C)=C\OC,58
CO[C@H]1C2=CCO[C@]1(C)C2,76
CO[C@H]1C2=CCO[C@@]1(C)C2,78

---

isomer,energy
C[C@H]1C[C@@H]1/C=N/C#N,0
C=CC/C=C/NC#N,2
CC(C)C=C=NC#N,8
C[C@@]12C[C@@H]1[C@H]2N=C=N,27
C[C@@H]1[C@@H]2[C@H](N=C=N)[C@@H]12,29

---

isomer,energy
O=C(OCCO)C1C=CC=C1,0
C#CC/C=C/C(=O)OCCO,30
C#CC/C=C/C1(O)OCCO1,41
C#CCC(C=C=O)OCCO,56

---

isomer,energy
N#C/C=C\C(=O)OCON=O,0
N#C/C=C\C(=O)OC[N+](=O)[O-],2
N#C[C@H]1ON2COC(=O)[C@@H]1O2,10

---

isomer,energy
O=C1O[C@H](F)CN[C@H]1F,0
O=CCNC(F)C(=O)F,8
O=C(O)C(F)N/C=C\F,8
O=CC(F)NCC(=O)F,8
O=C(O)C(F)N/C=C/F,10
O[C@@]12O[C@H](F)CN1[C@H]2F,32